Calculated barriers (electronic energies, gas phase; relative to separate molecules; from a machine-learned potential, ±0.7 kcal/mol)

reactant: CN(C)C=[CH2:2].CSC=[C:1]=O
product: CS/C=[C:1](\[O-])[CH2:2]C=[N+](C)C
bonds: formed C1–C2
barrier: 5.9 kcal/mol

reactant: CN(C)[CH:4]=[CH2:3].C[S:2][CH:1]=C=O
product: CN(C)[CH:4]([S+:2](C)[C:1]#C[O-])[CH3:3]
bonds: broken C1–H5; formed S2–C4, H5–C3
barrier: 27.0 kcal/mol

reactant: CN(C)[CH:4]=[CH2:3].CS[CH:1]=C=[O:2]
product: CS[C:1]#C[O:2][CH:4](N(C)C)[CH3:3]
bonds: broken C1–H5; formed O2–C4, H5–C3
barrier: 27.5 kcal/mol

reactant: CN(C)/[CH:1]=[CH:2]\N(C)C.[SiH4:3]
product: CN(C)[CH2:1][CH:2](N(C)C)[SiH3:3]
bonds: broken Si3–H4; formed C1–H4, C2–Si3
barrier: 47.8 kcal/mol

reactant: CN(C)/C=C\[N:1](C)[CH3:2].[SiH4:3]
product: CN(C)/C=C\[N:1](C)[SiH3:3].[CH4:2]
bonds: broken N1–C2, Si3–H4; formed N1–Si3, C2–H4
barrier: 82.3 kcal/mol